Computed barriers for different R in [R]CC(=O)Cl with methanethiolate (loss of chloride) (gas phase, no zero-point energy; relative to the pair in contact; products in contact; lowest routes found; machine-learned potential)

R = cyclobutyl: C[S-].O=C(Cl)CC1CCC1 → CSCC1CCC1.[C-]#[O+].[Cl-]

R,barrier / kcal/mol,reaction energy / kcal/mol
H,32.3 ± 0.5,-18.5 ± 0.4
methyl,33.4 ± 0.6,-16.3 ± 0.5
cyclobutyl,34.7 ± 0.8,-16.4 ± 0.7
benzyl,35.1 ± 0.9,-19.8 ± 0.9
cyanomethyl,39.1 ± 0.7,-18.6 ± 0.6